Isomers, calculated energies in kJ/mol (gas phase, electronic energies; best shapes found; ±2 kJ/mol)

| isomer | energy |
|---|---|
| CP(=O)(O)O | 0 |
| CP(=O)([O-])[OH2+] | 135 |
| C=P(O)(O)O | 181 |

| isomer | energy |
|---|---|
| C=C([O-])CC(C)(N)O | 0 |
| CC(=O)CC(C)(N)[O-] | 40 |
| C/C([O-])=C\C(C)(N)O | 54 |
| [CH2-]C(N)(O)CC(C)=O | 174 |